Calculated start, saddle point and product (gas phase, electronic energies; machine-learned potential, ±0.6 kcal/mol)

ClC#CN(Cl)C1=C2CC21 → ClC1=C2CC=C2N(Cl)[C]1 ([1,5] shift of a group)

12
reactant, positions in Å
Cl -4.552 -0.519 -1.159
C -3.028 0.028 -0.946
C -1.909 0.430 -0.778
N -0.669 0.923 -0.567
Cl -0.031 1.887 -1.858
C 0.257 0.169 0.096
C 0.395 -1.116 0.574
C 1.665 -0.784 1.402
C 1.653 0.157 0.258
H 1.447 -0.348 2.367
H 2.434 -1.548 1.440
H 2.365 0.149 -0.561

12
transition state, 20.3 kcal/mol above the reactant
Cl -2.849 -1.890 -0.672
C -1.822 -0.593 -0.818
C -1.733 0.626 -1.215
N -0.619 1.364 -0.823
Cl 0.091 2.481 -1.904
C 0.188 0.647 -0.017
C -0.113 -0.631 0.421
C 1.089 -0.711 1.398
C 1.476 0.225 0.297
H 0.920 -0.253 2.363
H 1.603 -1.663 1.462
H 2.318 0.140 -0.380

12
product, -43.2 kcal/mol relative to the reactant
Cl -2.863 -1.621 0.069
C -1.567 -0.551 -0.235
C -1.725 0.590 -1.198
N -0.524 1.180 -1.170
Cl -0.112 2.551 -2.080
C 0.370 0.549 -0.304
C -0.319 -0.551 0.279
C 0.957 -0.901 1.076
C 1.541 0.338 0.341
H 0.869 -0.802 2.156
H 1.416 -1.853 0.821
H 2.507 0.815 0.358

Bond lengths, start to saddle to product (Å; atoms in order): C7-C9 1.82, 1.81, 2.06; C2-C7 3.92, 2.11, 1.35